[R]C1=CC(=O)OC1=O with ozone ([3+2] cycloaddition): computed barriers for 17 substituents R (electronic energies, gas phase; relative to separate molecules; lowest routes found)

R = methylsulfinyl: CS(=O)C1=CC(=O)OC1=O.O=[O+][O-] → CS(=O)C12OOOC1C(=O)OC2=O

barrier, reaction energy (kJ/mol)
- trimethylsilyl  22 ± 4  -188 ± 4
- 4-fluorophenyl  23 ± 5  -175 ± 5
- amino  26 ± 3  -170 ± 3
- 2-furyl  27 ± 6  -165 ± 5
- methoxy  28 ± 2  -178 ± 2
- 4-pyridyl  28 ± 5  -176 ± 5
- cyclobutyl  29 ± 2  -191 ± 2
- carboxy  29 ± 2  -177 ± 2
- dihydroxyboryl  29 ± 4  -172 ± 4
- phenoxy  30 ± 3  -180 ± 3
- ethyl  30 ± 2  -191 ± 2
- methoxymethyl  31 ± 2  -187 ± 2
- allyl  31 ± 2  -192 ± 2
- tert-butyl  33 ± 2  -190 ± 3
- methylsulfinyl  34 ± 4  -187 ± 4
- hydroxy  35 ± 2  -177 ± 2
- chloro  38 ± 3  -179 ± 4